Computed reactions, easiest found (gas phase, electronic energies; relative to separate molecules)

From N#CCc1ccco1.[SiH4]

| product | barrier (kJ/mol) | reaction energy (kJ/mol) |
|---|---|---|
| N#CCC1([SiH3])C=CCO1 | 161 ± 3 | -27 ± 3 |
| N#CC[C@H]1C=C[C@H]([SiH3])O1 | 162 ± 3 | -31 ± 3 |
| [SiH3]/N=C/Cc1ccco1 | 225 ± 3 | -86 ± 3 |
| N#CC[C@H]1OC=C[C@@H]1[SiH3] | 285 ± 3 | -51 ± 3 |

* * *

From C=COC.CC(=O)C=O

| product | barrier (kJ/mol) | reaction energy (kJ/mol) |
|---|---|---|
| C=C(C=O)OC(C)OC | 137 ± 2 | -47 ± 2 |
| C=C(C=O)OCCOC | 191 ± 2 | -12 ± 2 |
| COC(C)C(=O)C(C)=O | 201 ± 2 | -111 ± 2 |
| CC(C)(C=O)OCC=O | 297 ± 9 | -84 ± 2 |

* * *

From C1=CCC=C1.CC(C)(C)c1ccco1

| product | barrier (kJ/mol) | reaction energy (kJ/mol) |
|---|---|---|
| CC(C)(C)[C@]12C=C[C@H](O1)[C@H]1C=CC[C@H]12 | 105 ± 3 | -39 ± 2 |